Addition: 15 computed examples (gas phase, no zero-point energy; relative to separate molecules; closed-shell steps only)

barrier, reaction energy in kcal/mol
B.COC(=O)/C=C/OC(F)(F)F | BC(CC(=O)OC)OC(F)(F)F | 0.3 ± 0.8 | -31.1 ± 0.8
COC(=O)/C=C/C1CO1.NN | CO/C(O)=C/[C@@H](NN)[C@@H]1CO1 | 20.9 ± 0.8 | 3.2 ± 0.8
COC(=O)/C=C/C(C)=O.[SiH4] | COC(=O)C/C=C(/C)O[SiH3] | 28.6 ± 0.8 | -39.6 ± 0.7
COC(=O)/C=C/CO.Oc1ccccc1 | COC(=O)C[C@@H](CO)[C@@H]1C=CC=CC1=O | 33.3 ± 0.6 | -6.8 ± 0.6
COC(=O)/C=C/C(=O)O.[SiH4] | CO/C(O)=C/C([SiH3])C(=O)O | 47.7 ± 0.7 | -5.7 ± 0.7
CC(N)C#CF.N#CC1SCS1 | CC(C#CF)NC(=N)C1SCS1 | 50.5 ± 0.8 | -15.6 ± 0.8
C=P.COC(=O)/C=C/C#N | C=PC(C=C=N)C(=O)OC | 52.4 ± 0.7 | -1.3 ± 0.7
C#N.COC(=O)/C=C\C(=O)O | COC(=O)/C=C\C(=O)OC=N | 54.5 ± 0.8 | -1.7 ± 0.8
C#N.COC(=O)/C=C/O | COC(=C=CO)OC=N | 62.8 ± 0.6 | 35.4 ± 0.6
COC(=O)/C=C\Br.CP(C)C | CO/C(O)=C/C(Br)CP(C)C | 63.4 ± 0.8 | -2.9 ± 0.8
COC(=O)/C=C/C(F)(F)F.c1ccncc1 | COC(=O)/C=C(\C1C=CCC=N1)C(F)(F)F | 63.9 ± 1.2 | 11.0 ± 1.1
COC(=O)/C=C/C1CCC1.P | COC(/C=C/C1CCC1)OP | 68.5 ± 0.8 | 4.3 ± 0.8
COC(=O)/C=C/OC(F)(F)F.[SiH4] | CO/C(O)=C\C([SiH3])OC(F)(F)F | 75.9 ± 2.2 | 0.2 ± 0.8
COC(=O)/C=C\Br.CP(C)C | COC(O)(/C=C\Br)CP(C)C | 78.7 ± 2.2 | 0.7 ± 0.8
C#N.CO/C=C/C(=O)OC | COCC(C#N)C(=O)OC | 84.2 ± 0.7 | -18.2 ± 0.7